Easiest reactions found, calculated (gas phase, electronic energies; relative to separate molecules; ±3 kJ/mol)

Reactions of Nc1ccccc1.O/C=C\F

| product | barrier (kJ/mol) | reaction energy (kJ/mol) |
|---|---|---|
| NC1=CC=C[C@H]([C@H](F)C=O)C1 | 178 | -4 |
| NC1=C[C@H]2C=C[C@@H]1[C@@H](F)[C@H]2O | 178 | -6 |
| NC1=CC[C@H]([C@@H](F)C=O)C=C1 | 202 | 9 |
| N=C1C=CC=C[C@H]1[C@@H](F)CO | 227 | 19 |
| N[C@H]1C=CC=C[C@@H]1[C@@H](F)C=O | 230 | 28 |
| NC1=CC(/C(F)=C/O)C=CC1 | 267 | 30 |

* * *

Reactions of N#C/C=C\O.Nc1ccccc1

| product | barrier (kJ/mol) | reaction energy (kJ/mol) |
|---|---|---|
| N=C=CC(O)Nc1ccccc1 | 187 | 47 |
| N#C[C@H](C=O)[C@@H]1C=CC=C[C@H]1N | 229 | 61 |
| NC1=CC=C[C@H]2N=C=C[C@H](O)[C@@H]12 | 269 | 225 |
| N[C@]12C=CC=C[C@H]1N=C=C[C@@H]2O | 307 | 255 |

* * *

Reactions of C=CO.Nc1ccccc1

| product | barrier (kJ/mol) | reaction energy (kJ/mol) |
|---|---|---|
| NC1=C[C@H]2C=C[C@@H]1C[C@@H]2O | 165 | 11 |
| NC1(CC=O)C=CC=CC1 | 173 | 29 |
| NC1=CC=CC(CC=O)C1 | 179 | 0 |
| C[C@H](O)[C@H]1C=CC=CC1=N | 181 | 1 |
| NC1=CC=CCC1CC=O | 191 | 3 |
| NC1=CCC(CC=O)C=C1 | 201 | 13 |
| C=COC1C=C(N)C=CC1 | 236 | 74 |
| C=COC1C=CC=C(N)C1 | 251 | 72 |

* * *

Reactions of C#CC/C=C/O.Nc1ccccc1

| product | barrier (kJ/mol) | reaction energy (kJ/mol) |
|---|---|---|
| C=C(C/C=C/O)C1C=CC=CC1=N | 167 | -42 |
| N[C@@]12C=C[C@@H](C=C1)C(C/C=C/O)=C2 | 170 | -9 |

* * *

Reactions of CS/C=C\O.Nc1ccccc1

| product | barrier (kJ/mol) | reaction energy (kJ/mol) |
|---|---|---|
| CS[C@H](C=O)[C@]1(N)C=CC=CC1 | 170 | 44 |

* * *

Reactions of B.O/C=C\OC(F)(F)F

| product | barrier (kJ/mol) | reaction energy (kJ/mol) |
|---|---|---|
| BC(CO)OC(F)(F)F | -19 | -114 |
| BC(O)COC(F)(F)F | -8 | -125 |